Easiest reactions found, calculated (electronic energies, gas phase; reactants and products apart; closed-shell steps only; from a machine-learned potential)

Start: C/N=C/CNC.CN1C(=O)C1P
- CNC[C@H](NC)P[C@H]1C(=O)N1C: barrier 67.6 ± 0.9 kcal/mol   reaction energy -18.4 ± 0.8 kcal/mol  (addition)

Start: NN1CC1=S.SCSC1=CC1
- NN1C[C@]1([S-])[C@@H]1C/C1=[S+]/CS: barrier 11.7 ± 0.8 kcal/mol   reaction energy -0.5 ± 2.2 kcal/mol  (addition)
- NN1CC1SC1(SCS)C=C1: barrier 24.5 ± 0.8 kcal/mol   reaction energy -19.9 ± 0.8 kcal/mol  (addition)
- NNCC(=S)SCSC1=CC1: barrier 25.1 ± 0.8 kcal/mol   reaction energy -43.7 ± 0.8 kcal/mol

Start: NCC1OCN=C1[SiH3]
- C=N.[SiH3]C1=COCN1: barrier 50.9 ± 0.6 kcal/mol   reaction energy +30.5 ± 0.6 kcal/mol
- C1N=C2[SiH2]NCC2O1.[H][H]: barrier 55.6 ± 0.6 kcal/mol   reaction energy +6.4 ± 0.6 kcal/mol  (loss of hydrogen)
- [SiH3]NCC1C=NCO1: barrier 60.2 ± 0.6 kcal/mol   reaction energy -11.4 ± 0.6 kcal/mol
- C=NC([SiH3])(C=O)CN: barrier 64.9 ± 0.6 kcal/mol   reaction energy +10.3 ± 0.6 kcal/mol
- C=C1OCN=C1[SiH3].N: barrier 64.9 ± 0.6 kcal/mol   reaction energy +8.3 ± 0.6 kcal/mol  (loss of ammonia)
- C=NC([SiH3])C(=O)CN: barrier 65.5 ± 0.6 kcal/mol   reaction energy +4.1 ± 0.6 kcal/mol
- N/C=C/C([SiH3])=N\CO: barrier 71.9 ± 0.6 kcal/mol   reaction energy +7.9 ± 0.6 kcal/mol
- NCC1OC=[NH+][C-]1[SiH3]: barrier 72.0 ± 0.6 kcal/mol   reaction energy +34.7 ± 0.6 kcal/mol  ([1,2] hydrogen shift)

Start: C/C=C(/CC)SC
- C.C=CC(=S)CC: barrier 68.0 ± 0.5 kcal/mol   reaction energy +14.1 ± 0.5 kcal/mol  (loss of methane)
- CC=C=CC.CS: barrier 80.2 ± 0.5 kcal/mol   reaction energy +34.8 ± 0.5 kcal/mol  (loss of methanethiol)